Substituent effects on [R]C(N)C[SiH3] (loss of ammonia), calculated (electronic energies, gas phase; products apart; closed-shell steps only; lowest routes found)

R = trifluoromethyl: NC(C[SiH3])C(F)(F)F → FC(F)(F)/C=C/[SiH3].N

barrier, reaction energy (kJ/mol)
- allyl  263 ± 2  67 ± 2
- H  264 ± 1  63 ± 1
- fluoromethyl  274 ± 2  74 ± 2
- methylsulfonyl  281 ± 2  87 ± 2
- trifluoromethyl  283 ± 2  82 ± 2